Calculated start, saddle point and product (gas phase, no zero-point energy; from a machine-learned potential, ±0.9 kcal/mol)

CS(=O)(=O)NC(C(=O)O)c1ccc(Cl)cc1 → C=S1(=O)NC(c2ccc(Cl)cc2)C(O)(O)O1

Start (Å)
N 0.721 0.889 0.885
C 0.234 0.593 -0.456
C -1.151 1.186 -0.653
O -1.933 1.450 0.220
O -1.414 1.327 -1.959
S 1.065 2.463 1.263
C -0.134 2.865 2.484
O 0.799 3.249 0.098
O 2.350 2.465 1.886
C 0.145 -0.907 -0.631
C 0.771 -1.529 -1.705
C 0.674 -2.906 -1.878
C -0.059 -3.651 -0.965
Cl -0.194 -5.361 -1.176
C -0.690 -3.046 0.116
C -0.587 -1.672 0.277
H 1.488 0.295 1.170
H 0.875 1.010 -1.233
H -2.318 1.657 -2.030
H 0.028 3.909 2.740
H 0.033 2.228 3.347
H -1.119 2.707 2.058
H 1.337 -0.940 -2.414
H 1.158 -3.398 -2.709
H -1.256 -3.646 0.812
H -1.080 -1.185 1.109

Saddle point (Å), 62.4 kcal/mol above the start
N 1.382 0.928 0.683
C 0.598 0.624 -0.533
C -0.584 1.612 -0.526
O -1.566 1.431 0.339
O -0.992 1.888 -1.775
S 1.027 2.452 1.223
C -0.134 2.242 2.418
O 0.256 2.896 -0.036
O 2.182 3.259 1.414
C 0.220 -0.827 -0.617
C 0.740 -1.595 -1.655
C 0.433 -2.946 -1.769
C -0.404 -3.526 -0.828
Cl -0.796 -5.205 -0.958
C -0.932 -2.781 0.219
C -0.618 -1.433 0.322
H 1.305 0.229 1.410
H 1.203 0.883 -1.400
H -1.882 2.251 -1.700
H -0.378 3.211 2.848
H 0.247 1.546 3.162
H -1.162 1.689 1.318
H 1.394 -1.136 -2.384
H 0.838 -3.542 -2.574
H -1.588 -3.252 0.935
H -1.049 -0.848 1.122

Product (Å), 57.3 kcal/mol from the start
N 1.263 0.996 0.816
C 0.711 0.606 -0.475
C -0.444 1.603 -0.665
O -1.617 1.216 -0.020
O -0.658 1.774 -2.004
S 0.873 2.489 1.331
C 0.078 2.325 2.700
O 0.036 2.799 -0.078
O 1.868 3.506 1.296
C 0.322 -0.842 -0.538
C 0.621 -1.573 -1.685
C 0.261 -2.911 -1.792
C -0.397 -3.518 -0.733
Cl -0.841 -5.185 -0.849
C -0.703 -2.811 0.422
C -0.346 -1.472 0.512
H 1.363 0.311 1.546
H 1.427 0.823 -1.268
H -1.534 2.155 -2.114
H 0.046 3.185 3.345
H -0.573 1.475 2.821
H -1.818 1.893 0.634
H 1.138 -1.093 -2.504
H 0.493 -3.479 -2.680
H -1.218 -3.302 1.235
H -0.608 -0.917 1.401

Bond lengths, start to saddle to product (Å; atoms in order): C7-H22 1.09, 1.60, 2.84; C3-O8 2.94, 1.61, 1.42; O4-H22 2.37, 1.09, 0.96


C=C=C(NC(C)F)N(C)S → C=C/C(NC(C)F)=[N+](/C)[S-] ([1,4] hydrogen shift)

Start (Å)
C -2.418 1.119 -1.321
C -1.553 0.528 -0.537
C -0.726 -0.087 0.276
N 0.259 -0.998 -0.160
C 1.179 -0.625 -1.162
C 1.985 -1.799 -1.646
F 2.094 0.340 -0.673
N -0.744 0.086 1.690
C 0.364 0.906 2.194
S -2.241 0.433 2.397
H -3.400 0.694 -1.494
H -2.183 2.049 -1.823
H 0.655 -1.521 0.605
H 0.643 -0.126 -1.965
H 1.331 -2.528 -2.118
H 2.494 -2.272 -0.806
H 2.733 -1.467 -2.361
H 1.292 0.579 1.730
H 0.426 0.787 3.271
H 0.207 1.962 1.954
H -2.460 1.672 1.906

Saddle point (Å), 14.4 kcal/mol above the start
C -2.209 0.961 -1.372
C -1.484 1.007 -0.258
C -0.645 0.144 0.442
N 0.540 -0.360 -0.049
C 0.991 -0.080 -1.366
C 1.993 -1.103 -1.831
F 1.613 1.172 -1.400
N -0.916 -0.069 1.753
C 0.148 -0.359 2.701
S -2.287 0.788 2.316
H -2.387 0.040 -1.920
H -2.699 1.848 -1.754
H 1.286 -0.478 0.619
H 0.128 -0.010 -2.022
H 1.519 -2.079 -1.911
H 2.822 -1.167 -1.126
H 2.388 -0.814 -2.801
H 0.635 -1.299 2.446
H -0.297 -0.467 3.683
H 0.883 0.450 2.735
H -2.082 1.606 1.072

Product (Å), -22.2 kcal/mol from the start
C -2.138 0.229 -1.589
C -1.871 0.712 -0.370
C -0.824 0.172 0.479
N 0.238 -0.511 -0.111
C 1.095 0.181 -1.016
C 2.036 -0.761 -1.716
F 1.867 1.120 -0.314
N -0.911 0.282 1.784
C 0.225 -0.108 2.627
S -2.325 0.774 2.613
H -1.610 -0.629 -1.982
H -2.912 0.670 -2.198
H 0.751 -1.107 0.521
H 0.485 0.757 -1.707
H 1.475 -1.453 -2.340
H 2.611 -1.329 -0.985
H 2.726 -0.196 -2.335
H 0.209 -1.184 2.797
H 0.093 0.397 3.575
H 1.162 0.194 2.162
H -2.441 1.524 0.061

Changing bonds at start, saddle and product (Å; atoms numbered as listed): S10-H21 1.35, 1.50, 2.66; C2-H21 2.85, 1.58, 1.08